Lowest calculated barriers found (gas phase, electronic energies; reactants and products apart; closed-shell steps only)

reaction, barrier, reaction energy (kcal/mol)
C=NB(B1CC1C)/C(C)=C/C>>C=CCBB(N=C)/C(C)=C/C,16.5 ± 0.8,-6.1 ± 0.8
C=NB(B1CC1C)/C(C)=C/C>>C=NB(B/C=C\C)/C(C)=C/C,36.5 ± 0.8,-9.7 ± 0.8
C=NB(B1CC1C)/C(C)=C/C>>C=NB(B=C(C)C)/C(C)=C/C,45.9 ± 0.8,2.4 ± 0.8
CCC(Cl)/C=C/N>>CCC(Cl)CC=N,64.1 ± 0.5,-1.0 ± 0.5
CCC(Cl)/C=C/N>>C=C.NC/C=C\Cl,68.7 ± 0.5,34.7 ± 0.5
CCC(Cl)/C=C/N>>C=C.NC/C=C/Cl,69.4 ± 0.5,34.9 ± 0.5
CC(C)/C(S)=C(\N)C(C)O>>CC(C)[C@@H]1S[C@@]1(N)[C@@H](C)O,50.4 ± 0.7,-5.7 ± 0.7
CC(C)/C(S)=C(\N)C(C)O>>C.C/C=C(/S)C(=N)C(C)O,71.9 ± 0.7,15.5 ± 0.7
CC(C)/C(S)=C(\N)C(C)O>>C.CC(C)C(=S)/C(N)=C\O,72.8 ± 0.7,11.0 ± 0.7
CC(C)/C(S)=C(\N)C(C)O>>C=CC(=N)C(S)C(C)C.O,74.2 ± 0.7,13.5 ± 0.7
CC(C)/C(S)=C(\N)C(C)O>>CC(C)[C@@]1(S)N[C@H]1[C@@H](C)O,80.6 ± 2.1,12.2 ± 0.7
CC(C)/C(S)=C(\N)C(C)O>>CC(C)/C(S)=C\N.CC=O,102.7 ± 0.7,16.2 ± 0.7
CC(S)(S)C1=CO1>>C/C(S)=C(\S)C=O,3.1 ± 0.5,-78.0 ± 0.5
CSN=C=[S+]/C(C#N)=C/[O-]>>CS/N=C/SC(=C=O)C#N,36.2 ± 0.7,-29.3 ± 0.7
CSN=C=[S+]/C(C#N)=C/[O-]>>CSN=C=S.N#CC=C=O,43.1 ± 2.1,-25.7 ± 0.7
C/N=N/CCCl.N=C=CC1C=C1>>C=NN(CCCl)[C@@H]1C[C@H]1C=C=N,19.9 ± 0.8,-46.7 ± 0.8
C/N=N/CCCl.N=C=CC1C=C1>>C=NN(CCCl)[C@@H]1C[C@@H]1C=C=N,28.5 ± 0.9,-45.7 ± 0.9
CC/C(=N/CO)C(S)N(C)C>>C=O.CCC(=N)C(S)N(C)C,43.4 ± 0.8,13.3 ± 0.8
CC/C(=N/CO)C(S)N(C)C>>C/C=C(/NCO)C(S)N(C)C,70.7 ± 0.8,1.3 ± 0.8
CC/C(=N/CO)C(S)N(C)C>>C=N[C@@](O)(CC)[C@@H](S)N(C)C,70.9 ± 0.8,-4.7 ± 0.8
CSC(=C=O)OC(C)=N>>CSc1oc(C)[nH+]c1[O-],21.6 ± 0.6,-15.6 ± 0.7
CSC(=C=O)OC(C)=N>>CC#N.CSC(=O)C=O,37.8 ± 0.7,-15.8 ± 0.6
CSC(=C=O)OC(C)=N>>CC#N.CSC=O.[C-]#[O+],45.1 ± 0.6,-16.1 ± 0.6
CSC(=C=O)OC(C)=N>>CC(=N)OC(=S)C(C)=O,71.0 ± 2.1,-19.4 ± 0.6
CSC(=C=O)OC(C)=N>>C=C(N)OC(=C=O)SC,71.4 ± 0.6,11.5 ± 0.6
CSC(=C=O)OC(C)=N>>C.CSC(=C=O)OC#N,106.2 ± 0.6,27.9 ± 0.6